Loss of chloromethane: 5 computed examples (gas phase, electronic energies; products apart; closed-shell steps only; from a machine-learned potential)

(barrier, reaction energy; kJ/mol)
- CN(C=O)C(C)(Cl)NN → C/C(=N\C=O)NN.CCl: 302 ± 3, 41 ± 3
- OC1(CCl)CCNC=N1 → CCl.O=C1CCNC=N1: 360 ± 3, 42 ± 3
- COPC(CO)CCl → CCl.CO/P=C/CO: 360 ± 9, 84 ± 2
- CN/C(CCl)=N/C(C)C → CCl.CN=C=NC(C)C: 376 ± 3, 91 ± 3
- CCC(C)/N=C(/C)Cl → CCl.[C-]#[N+]C(C)CC: 392 ± 2, 125 ± 2